Easiest reactions found, calculated (gas phase, electronic energies; reactants and products apart)

Reactions of C=C(C1CC1)S(C)=O

| product | barrier (kcal/mol) | reaction energy (kcal/mol) | kind |
|---|---|---|---|
| C=C(C1CC1)[S+]([CH2-])O | 50.6 ± 0.6 | 31.0 ± 0.6 | [1,3] hydrogen shift |
| CS(=O)C1=CCCC1 | 56.8 ± 2.1 | -22.7 ± 0.6 | [1,3] shift of a group |
| C=C=CCCOSC | 65.9 ± 0.6 | 9.8 ± 0.6 |  |
| C[S+]1OC[C-]1C1CC1 | 69.9 ± 0.6 | 57.8 ± 0.6 | ring closure (ring of 4) |
| C=C/C=C(\C)S(C)=O | 74.4 ± 0.6 | -10.9 ± 0.6 |  |
| C=CC(=C)SC.C=O | 81.0 ± 0.6 | -1.5 ± 0.6 | loss of formaldehyde |

Reactions of FC1=C(Cl)N(Br)N1.N#CC1=CNS1

| product | barrier (kcal/mol) | reaction energy (kcal/mol) | kind |
|---|---|---|---|
| N=C(C1=CNS1)C1(Cl)C(F)=NN1Br | 25.0 ± 0.9 | -20.1 ± 0.9 | addition |

Reactions of NSNCC(Cl)CO

| product | barrier (kcal/mol) | reaction energy (kcal/mol) | kind |
|---|---|---|---|
| N=S.NCC(Cl)CO | 52.2 ± 0.6 | 35.0 ± 0.6 |  |
| N.OCC(Cl)CN=S | 54.6 ± 0.6 | 29.9 ± 2.1 | loss of ammonia |
| Cl.NSNC/C=C/O | 60.6 ± 0.6 | 18.0 ± 0.6 | loss of hydrogen chloride |
| C=C(Cl)CNSN.O | 75.6 ± 0.6 | 13.6 ± 0.6 | loss of water |
| C=O.NSNCCCl | 98.3 ± 0.6 | 21.3 ± 0.6 | loss of formaldehyde |